Computed reactions and their energies (electronic energies, gas phase; products apart; machine-learned potential, ±1.8 kJ/mol)

{"reactant": "CC(F)SC#N", "reactions_kj_mol": [{"product": "C=CF.N=C=S", "reaction_energy": 75}, {"product": "CC(F)N=C=S", "reaction_energy": -31, "type": "[1,3] shift of a group"}, {"product": "C=CF.N#CS", "reaction_energy": 110}, {"product": "C=CSC#N.F", "reaction_energy": 61, "type": "loss of hydrogen fluoride"}, {"product": "C#N.CC(F)=S", "reaction_energy": 62, "type": "loss of hydrogen cyanide"}]}